Isomers, calculated energies in kcal/mol (electronic energies, gas phase; best shapes found; machine-learned potential, ±0.4 kcal/mol)

| isomer | energy |
|---|---|
| N#CCC(=O)Cl | 0.0 |
| C=C(Cl)N=C=O | 6.8 |
| C=C=NC(=O)Cl | 25.7 |
| C#C/N=C(\O)Cl | 44.0 |
| C=C1C(=O)N1Cl | 76.5 |